Calculated barriers (gas phase, electronic energies; relative to separate molecules; closed-shell steps only; from a machine-learned potential)

From C=CC(=O)OCP(C)C
1. CC=C=O.CP(C)C=O; barrier 64.4 ± 0.6 kcal/mol
2. C=C=C(O)OCP(C)C; barrier 77.5 ± 0.6 kcal/mol
3. C=C=C=O.CP(C)CO; barrier 84.5 ± 0.6 kcal/mol

From N=CNC(F)Cl.S=C(S)C1=CC1
1. FC(Cl)/N=C\NC1(C(=S)S)CC1; barrier 31.8 ± 0.8 kcal/mol

From C[C@](N)(/N=C/O)[C@@H](N)S
1. C[C@](N)(/N=C/O)[C@@H]([NH3+])[S-]; barrier 29.5 ± 0.6 kcal/mol
2. C[C@](N)(NC=O)[C@@H](N)S; barrier 35.8 ± 0.6 kcal/mol
3. CC(N)(C=N)/N=C/O.S; barrier 39.4 ± 0.6 kcal/mol
4. C/C(N)=N/CO.NC=S; barrier 46.5 ± 0.7 kcal/mol

From C=C(C=N)/C(C)=C\C
1. C=C/C(C)=C(\C)C=N; barrier 39.3 ± 0.6 kcal/mol
2. C=C1C=NC1(C)CC; barrier 86.3 ± 0.6 kcal/mol
3. C=C1C=N[C@H](C)[C@@H]1C; barrier 86.4 ± 0.6 kcal/mol

From C#C/C=C\C(=O)OCC#N
1. N#CCOC1=CC=C=CO1; barrier 38.5 ± 0.7 kcal/mol

From C/N=C/C(C)/C=C\Cl
1. C[C@H]1C=CN(C)[C@@H]1Cl; barrier 44.8 ± 0.6 kcal/mol
2. C=N[C@H]1[C@H](C)[C@@H]1CCl; barrier 64.9 ± 0.7 kcal/mol

From C=C(C)[Si]1(C(C)=O)CC1
1. C=C[SiH](C(=C)C)C(C)=O; barrier 62.8 ± 0.7 kcal/mol
2. C=C1CC(C)(O)[Si]12CC2; barrier 63.3 ± 0.6 kcal/mol
3. C=C(C)[Si]1(C(=C)O)CC1; barrier 66.0 ± 0.6 kcal/mol
4. C=C[Si](C(C)=O)=C(C)C; barrier 71.5 ± 0.7 kcal/mol
5. C=C1COC(C)[Si]12CC2; barrier 82.0 ± 0.6 kcal/mol

From C/N=C1/C=NC=C(OC#N)C1
1. C/N=C1\C=C(OC#N)C=NC1; barrier 51.3 ± 0.8 kcal/mol
2. C/N=C1\C=C=CN=C1.N=C=O; barrier 59.7 ± 0.8 kcal/mol
3. C/N=C1\[C@H]2[C@H](OC#N)C=N[C@@H]12; barrier 62.7 ± 0.8 kcal/mol
4. C/N=C1/C=NC(C#N)C(=O)C1; barrier 63.7 ± 0.8 kcal/mol
5. C/N=C1/C=NC#CC1.N=C=O; barrier 72.5 ± 0.8 kcal/mol

From NC/C=C/C(=O)OCCl
1. C=CC(=O)OCCl.C=N; barrier 76.9 ± 2.1 kcal/mol
2. NCC=C=C(O)OCCl; barrier 77.3 ± 0.6 kcal/mol
3. NC/C=C/[C]O.O=CCl; barrier 89.9 ± 0.6 kcal/mol

From O=CC1NC(F)=C(Cl)O1
1. O=C/C=[NH+]/C(F)=C(\[O-])Cl; barrier 17.4 ± 0.6 kcal/mol
2. O=C/C=[NH+]\C(F)=C(/[O-])Cl; barrier 19.7 ± 0.6 kcal/mol
3. O[C@H]1[C@H]2N=C(F)[C@]1(Cl)O2; barrier 40.7 ± 0.6 kcal/mol

From C[C@]1(O)[C@@H](S)[C@]1(O)S
1. CC(O)(S)/C(O)=C/S; barrier 42.0 ± 0.6 kcal/mol
2. CC(O)(CS)C(O)=S; barrier 42.2 ± 0.6 kcal/mol
3. CC(O)([CH-][SH2+])C(=O)S; barrier 46.5 ± 0.6 kcal/mol
4. C/C(O)=C/S.OC=S; barrier 56.3 ± 0.6 kcal/mol

From CC(Cl)(C=O)CCN
1. C[C@]1(Cl)CCN[C@H]1O; barrier 32.0 ± 0.6 kcal/mol
2. C[C@]1(Cl)CCN[C@@H]1O; barrier 53.3 ± 0.6 kcal/mol
3. C=C(C=O)CCN.Cl; barrier 54.1 ± 0.6 kcal/mol
4. C=CC(C)(Cl)C=O.N; barrier 66.0 ± 0.6 kcal/mol
5. CC(Cl)CCNC=O; barrier 71.8 ± 0.6 kcal/mol
6. C=C(Cl)CCN.[C-]#[O+].[H][H]; barrier 81.5 ± 0.6 kcal/mol